Calculated barriers (electronic energies, gas phase; closed-shell steps only; from a machine-learned potential)

CCC(O)C[O:1][CH2:2][PH2:3] → CCC(O)C[OH:1].[CH2:2]=[PH:3] (fragmentation): broken O1–C2, P3–H4; formed O1–H4; barrier 49.9 ± 0.6 kcal/mol

C[CH2:1][CH:2](COCP)[OH:3] → C[CH3:1].PCOC[CH:2]=[O:3] (loss of ethane): broken C1–C2, O3–H4; formed C1–H4; barrier 91.0 ± 0.6 kcal/mol

CC[CH:1]([OH:2])[CH2:3]OCP → CC[CH:1]=[O:2].PCO[CH3:3] (fragmentation): broken C1–C3, O2–H4; formed C3–H4; barrier 93.4 ± 0.6 kcal/mol

PCOC[CH:3]([CH2:2][CH3:1])[OH:4] → PCOC[CH:3]([CH3:1])[CH2:2][OH:4] (rearrangement): broken C1–C2, C3–O4; formed C1–C3, C2–O4; barrier 110.3 ± 0.6 kcal/mol

---

CC(C)(/C=C\Br)C[O:3][NH:2][CH3:1] → CC(C)(/C=C\Br)C[OH:3].[CH2:1]=[NH:2] (fragmentation): broken C1–H4, N2–O3; formed O3–H4; barrier 58.7 ± 0.7 kcal/mol

---

ClC1(C[CH:2]=[NH:1])CCO[CH2:3]C1=[O:4] → Cl[C@@]12CCO[CH:3]=C1[O:4][C@H:2]([NH2:1])C2 (rearrangement): broken C3–H5; formed N1–H5, C2–O4; barrier 62.4 ± 0.8 kcal/mol

N=CCC1(Cl)C[CH2:1][O:2][CH2:3]C1=[O:4] → N=CCC(Cl)(C[CH:1]=[O:2])C(=[CH2:3])[OH:4] (rearrangement): broken C1–H5, O2–C3; formed O4–H5; barrier 72.8 ± 0.8 kcal/mol

O=[C:3]1C(Cl)(CC=[NH:1])CCO[CH2:2]1 → O=[C:3]1C(Cl)(CCO[CH3:2])CC=[N:1]1 (rearrangement): broken N1–H4, C2–C3; formed N1–C3, C2–H4; barrier 88.2 ± 0.8 kcal/mol

N=[CH:1][CH2:2]C1(Cl)CCOCC1=O → O=C1COCCC1(Cl)[CH3:2].[NH+]#[C-:1] (fragmentation): broken C1–C2, C1–H3; formed C2–H3; barrier 89.0 ± 0.8 kcal/mol

O=C1COCCC1(Cl)[CH2:3][CH:2]=[NH:1] → O=C1COCCC1(Cl)[CH3:3].[N:1]#[CH:2] (loss of hydrogen cyanide): broken N1–H4, C2–C3; formed C3–H4; barrier 99.3 ± 0.9 kcal/mol

---

F[CH:1]1[O:2][CH2:3][C:4]1(Br)Br → Br[C:4](Br)=[CH2:3].F[CH:1]=[O:2] (retro-[2+2] cycloaddition): broken C1–C4, O2–C3; barrier 59.3 ± 0.5 kcal/mol

FC1O[CH2:1][C:2]1(Br)[Br:3] → FC1O[CH:1]=[C:2]1Br.[BrH:3] (loss of hydrogen bromide): broken C1–H4, C2–Br3; formed Br3–H4; barrier 67.1 ± 2.1 kcal/mol

Br[C:3]1([Br:4])CO[CH:2]1[F:1] → Br[C@@:3]1([F:1])CO[C@H:2]1[Br:4] (rearrangement): broken F1–C2, C3–Br4; formed F1–C3, C2–Br4; barrier 67.9 ± 0.5 kcal/mol

F[CH:1]1C(Br)(Br)[CH2:3][O:2]1 → F[CH2:1]C(Br)(Br)[CH:3]=[O:2] (rearrangement): broken C1–O2, C3–H4; formed C1–H4; barrier 74.4 ± 2.1 kcal/mol

F[CH:1]1[O:2][CH2:3][C:4]1(Br)Br → F[CH:1]=[C:4](Br)Br.[O:2]=[CH2:3] (retro-[2+2] cycloaddition): broken C1–O2, C3–C4; barrier 76.5 ± 0.5 kcal/mol

---

C=C1C[C@H](O)C2=N[C@H:1](C1)[CH2:2]2 → C=C1CC(O)C(=[CH2:2])N=[CH:1]C1 (ring opening): broken C1–C2; barrier 26.2 ± 0.7 kcal/mol

O[C@@H:3]1C2=[N:2][C@H](CC(=[CH2:1])[CH2:4]1)C2 → O/[CH:3]=C1/CC2CC(=[CH2:4])[CH2:1][N:2]12 ([3,3] sigmatropic shift): broken C3–C4; formed C1–N2; barrier 34.1 ± 0.7 kcal/mol

C=C1C[C@H](O)C2=[N:3][C@@H:2](C2)[CH2:1]1 → C=C1CC(O)C(=[NH:3])C[CH:2]=[CH:1]1 (rearrangement): broken C1–H4, C2–N3; formed N3–H4; barrier 60.0 ± 0.7 kcal/mol

---

C[N:1]1C[C@H](O)[C@@:2]1(C)[OH:3] → C[NH:1]CC(O)[C:2](C)=[O:3] (rearrangement): broken N1–C2, O3–H4; formed N1–H4; barrier 38.5 ± 0.6 kcal/mol

CN1C[C@H](O)[C@@:1]1([CH3:2])[OH:3] → CN1CC(O)[C:1]1=[CH2:2].[OH2:3] (loss of water): broken C1–O3, C2–H4; formed O3–H4; barrier 55.9 ± 0.6 kcal/mol

C[N:1]1C[C@H](O)[C@:2]1(O)[CH3:3] → C[NH:1]CC(O)[C:2](O)=[CH2:3] (rearrangement): broken N1–C2, C3–H4; formed N1–H4; barrier 65.9 ± 0.6 kcal/mol

CN1[C@](C)(O)[C@@H:2]([OH:3])[CH2:1]1 → CN(C(C)(O)[CH:2]=[O:3])[CH3:1] (rearrangement): broken C1–C2, O3–H4; formed C1–H4; barrier 82.8 ± 0.6 kcal/mol

CN1C[C@H:1]([OH:2])[C@@:3]1(C)O → CN(C[CH:1]=[O:2])[CH:3](C)O (rearrangement): broken C1–C3, O2–H4; formed C3–H4; barrier 84.0 ± 0.6 kcal/mol